Substituent effects on [R]C1C=CC=CC1=O, computed (gas phase, electronic energies; closed-shell steps only; lowest routes found; machine-learned potential)

R = ethynyl: C#CC1C=CC=CC1=O → C#CC1=C[C@@H]2C[C@@H]2C1=O

R,barrier / kcal/mol,reaction energy / kcal/mol
ethynyl,80.5 ± 0.4,5.7 ± 0.4
methoxy,81.4 ± 2.1,5.7 ± 0.4
propynyl,81.8 ± 2.1,5.3 ± 0.4
cyano,83.0 ± 0.7,7.2 ± 0.6
trifluoromethoxy,84.9 ± 0.9,9.4 ± 0.8
methoxymethyl,86.0 ± 0.4,11.6 ± 0.4
ethyl,88.2 ± 0.5,9.6 ± 0.4